Loss of acetaldehyde, calculated (gas phase, electronic energies; products apart; closed-shell steps only; machine-learned potential)

barrier, reaction energy in kcal/mol
CC/C(N)=C(/Br)OC(C)O | CC/C(N)=C(\O)Br.CC=O | 47.4 ± 0.7 | 15.0 ± 0.7
CCN(/N=C/O)C(C)O | CC/N=N/CO.CC=O | 49.6 ± 0.6 | 20.2 ± 0.6
COC(C)OC#CCF | CC(=C=O)CF.CC=O | 66.9 ± 0.6 | -29.6 ± 0.6
C=CO[C@H](O)[C@@H](C)N | CC(N)C=O.CC=O | 35.9 ± 0.6 | 6.3 ± 0.6
C=C(OCC)C(C)C | C=CC(C)C.CC=O | 104.6 ± 2.0 | 11.8 ± 0.3
CCOC(N)(C=N)NC | CC=O.CN/C(N)=C/N | 39.5 ± 0.6 | 6.5 ± 0.6